Computed reactions and their energies (electronic energies, gas phase; relative to separate molecules; products apart, ions in contact; closed-shell steps only)

Reactant: BCC(=C)N=C
Product: C=C1CBN1C
Reaction energy: -158 ± 2 kJ/mol

Reactant: BCC(=C)N=C
Product: C=C1CBC=N1.[H][H]
Reaction energy: 17 ± 2 kJ/mol

Reactant: BCC(=C)N=C
Product: BCC1=NCC1
Reaction energy: 5 ± 2 kJ/mol

Reactant: BCC(=C)N=C
Product: B/C=N\C(=C)C
Reaction energy: -19 ± 2 kJ/mol

Reactant: BCC(=C)N=C
Product: BC1C/C1=N/C
Reaction energy: 51 ± 2 kJ/mol

Reactant: BCC(=C)N=C
Product: B=C.C=C=NC
Reaction energy: 184 ± 2 kJ/mol


Reactant: C=CCC(C)(N)C=N
Product: C[C@@H]1C[C@](C)(N)C=N1
Reaction energy: -70 ± 2 kJ/mol

Reactant: C=CCC(C)(N)C=N
Product: C[C@@H]1C[C@@](C)(C=N)N1
Reaction energy: 15 ± 2 kJ/mol

Reactant: C=CCC(C)(N)C=N
Product: C=CC.CC(=N)C=N
Reaction energy: 65 ± 2 kJ/mol

Reactant: C=CCC(C)(N)C=N
Product: C=CCC(C)=N.C=N
Reaction energy: 93 ± 2 kJ/mol


Reactant: CCN([C@H](C)Cl)[C@@H](C)O
Product: C=CN(CC)C(C)Cl.O
Reaction energy: 49 ± 3 kJ/mol

Reactant: CCN([C@H](C)Cl)[C@@H](C)O
Product: C=C[NH+](CC)C(C)O.[Cl-]
Reaction energy: 81 ± 3 kJ/mol

Reactant: CCN([C@H](C)Cl)[C@@H](C)O
Product: C=CO.CCNC(C)Cl
Reaction energy: 74 ± 3 kJ/mol


Reactant: CC(C)C(N)(Cl)CN
Product: CC(C)C(=[NH2+])CN.[Cl-]
Reaction energy: 43 ± 2 kJ/mol

Reactant: CC(C)C(N)(Cl)CN
Product: CC(C)=C(N)CN.Cl
Reaction energy: 93 ± 2 kJ/mol

Reactant: CC(C)C(N)(Cl)CN
Product: CC(C)C([NH3+])(Cl)[CH-]N
Reaction energy: 315 ± 2 kJ/mol


Reactant: COC(=O)C1CCC(=O)N1
Product: COC(=O)C1CCC(O)=N1
Reaction energy: 48 ± 3 kJ/mol

Reactant: COC(=O)C1CCC(=O)N1
Product: CO.O=C1CCC2C(=O)N12
Reaction energy: 275 ± 3 kJ/mol

Reactant: COC(=O)C1CCC(=O)N1
Product: COC(=O)C1CC=C(O)N1
Reaction energy: 105 ± 3 kJ/mol

Reactant: COC(=O)C1CCC(=O)N1
Product: CCC(N=C=O)C(=O)OC
Reaction energy: 44 ± 3 kJ/mol


Reactant: C/C=C(C)\C(O)=N/C
Product: C/C=C(/C)C(=O)NC
Reaction energy: -52 ± 2 kJ/mol


Reactant: C=C(/C(C)=C\C)[C@@H]1C[C@H]1C
Product: C=C/C(C)=C(\C)[C@@H]1C[C@H]1C
Reaction energy: 0 ± 2 kJ/mol

Reactant: C=C(/C(C)=C\C)[C@@H]1C[C@H]1C
Product: C=C(C)/C=C(C)/C(C)=C\C
Reaction energy: -33 ± 2 kJ/mol

Reactant: C=C(/C(C)=C\C)[C@@H]1C[C@H]1C
Product: C=C(C=C(C)C)/C(C)=C\C
Reaction energy: -39 ± 2 kJ/mol

Reactant: C=C(/C(C)=C\C)[C@@H]1C[C@H]1C
Product: C=C(/C(C)=C\C)/C(C)=C\C
Reaction energy: -31 ± 2 kJ/mol

Reactant: C=C(/C(C)=C\C)[C@@H]1C[C@H]1C
Product: CC1=C([C@@H]2C[C@H]2C)CCC1
Reaction energy: -74 ± 2 kJ/mol


Reactant: CCC1(C)[NH2+]/C1=C(\N)[O-]
Product: CC[C@@]1(C)N[C@@H]1C(N)=O
Reaction energy: -187 ± 3 kJ/mol

Reactant: CCC1(C)[NH2+]/C1=C(\N)[O-]
Product: CC[C@@]1(C)N[C@@H]1C(=N)O
Reaction energy: -136 ± 3 kJ/mol

Reactant: CCC1(C)[NH2+]/C1=C(\N)[O-]
Product: C.CCC1=C(C(N)=O)N1
Reaction energy: 60 ± 3 kJ/mol


Reactant: O=C(C/N=C/P)C(Cl)Cl
Product: O=C(CNC=P)C(Cl)Cl
Reaction energy: -23 ± 3 kJ/mol

Reactant: O=C(C/N=C/P)C(Cl)Cl
Product: PC1NCC(=C(Cl)Cl)O1
Reaction energy: 5 ± 3 kJ/mol

Reactant: O=C(C/N=C/P)C(Cl)Cl
Product: OC1(C(Cl)Cl)CN1C=P
Reaction energy: 72 ± 3 kJ/mol

Reactant: O=C(C/N=C/P)C(Cl)Cl
Product: C=C(O)C(Cl)Cl.N#CP
Reaction energy: 13 ± 3 kJ/mol

Reactant: O=C(C/N=C/P)C(Cl)Cl
Product: P[C@@H]1N=C[C@H](C(Cl)Cl)O1
Reaction energy: -28 ± 3 kJ/mol

Reactant: O=C(C/N=C/P)C(Cl)Cl
Product: O/C(=C/N=C/P)C(Cl)Cl
Reaction energy: 6 ± 3 kJ/mol


Reactant: CP(C)C1CCC(=O)N1
Product: CP(C)C(N)CC=C=O
Reaction energy: 152 ± 3 kJ/mol

Reactant: CP(C)C1CCC(=O)N1
Product: CP(C)C(=N)CCC=O
Reaction energy: 121 ± 3 kJ/mol

Reactant: CP(C)C1CCC(=O)N1
Product: CC1CCC(=O)NP1C
Reaction energy: -40 ± 3 kJ/mol

Reactant: CP(C)C1CCC(=O)N1
Product: CCC(N=C=O)P(C)C
Reaction energy: 43 ± 3 kJ/mol

Reactant: CP(C)C1CCC(=O)N1
Product: CCC(=O)/N=C/P(C)C
Reaction energy: 91 ± 3 kJ/mol


Reactant: CCP(O)CC.FC1=C2CC12Br
Product: CCP(O)CCC1CC(Br)=C1F
Reaction energy: -304 ± 4 kJ/mol


Reactant: C=CC(CO)OC
Product: C/C=C/CO.C=O
Reaction energy: 42 ± 1 kJ/mol

Reactant: C=CC(CO)OC
Product: C/C=C\OC.C=O
Reaction energy: 75 ± 1 kJ/mol

Reactant: C=CC(CO)OC
Product: CO[C@@H]1CO[C@@H]1C
Reaction energy: 31 ± 1 kJ/mol

Reactant: C=CC(CO)OC
Product: C=CC(=C)OC.O
Reaction energy: 18 ± 1 kJ/mol

Reactant: C=CC(CO)OC
Product: COC1CCOC1
Reaction energy: -32 ± 1 kJ/mol

Reactant: C=CC(CO)OC
Product: C=CCOC.C=O
Reaction energy: 95 ± 1 kJ/mol